[1,5] shift of a group, calculated (gas phase, no zero-point energy; closed-shell steps only; ±0.03 eV)

reaction energy in eV
C[C@@]12OC(=NC1=O)O[C@]2(F)Br → C[C@]12OC1=NC(=O)O[C@]2(F)Br: -1.07
C=CO/C=C(\C=N\C)CN → C=CN(C)/C=C(\C=O)CN: -0.46
O=CN=C=C/C=C\O → N#C/C=C\C(O)C=O: -0.93
C=C/C(N=C)=C(\CO)CS → C=N/C(=C/CO)C(=C)CS: +0.12
C=C1C/C1=C(\Cl)OCC → CCCC1=C(C(=O)Cl)C1: -0.97
CCC(P)=C=C(Cl)C(=O)O → CCC#C/C(Cl)=C(/O)OP: +0.86
C=C1C=C(Cl)SC1 → S=C(Cl)C=C1CC1: +1.32
OC1=CCC(O)C=N1 → OC1=NC=CCC1O: -0.37
CC1=CC(N)=CCC1(C)Cl → CC1=C(Cl)CC(C)C(N)=C1: +0.01
COC(C)(O)c1ccco1 → COC1C=C/C(=C(/C)O)O1: +0.64
c1ccc(C2CCO2)cc1 → C1=CC2C=CC1=COCC2: +2.02
C=C(C)C(C)=C=C(C)COP → CC/C(C)=C(/C)C#CCOP: +0.24